Isomers by computed energy, kcal/mol (gas phase, no zero-point energy; best shapes found; from a machine-learned potential, ±0.5 kcal/mol)

isomer,energy
O=CNC/C=C/O,0.0
OCC1CN=CO1,3.2
OC1CN=COC1,4.8
O=C/N=C\CCO,8.2
C1N[C@@H]2OC[C@H]1O2,9.8
O/C=N\C/C=C/O,16.2

---

isomer,energy
C/C(C#N)=C\CBr,0.0
C=C(C#N)CCBr,0.8
C[C@@]1(C#N)C[C@H]1Br,9.2
C[C@]12C(=N)[C@@H]1[C@H]2Br,46.6

---

isomer,energy
CCC1(OC)NCCN1S,0.0
COC1(C)CN(S)CCN1,3.6
C=NC(C)(CN(C)S)OC,23.8

---

isomer,energy
N=CN/C=C/CCl,0.0
N=C/N=C/CCCl,4.2
C=C/N=C\NCCl,11.2
N/C=N\[C@@H]1C[C@H]1Cl,11.4
ClCCC1N=CN1,15.0

---

isomer,energy
C=NC(=N)OC(=N)F,0.0
Cn1nc(F)oc1=N,2.4
CN(N=C=N)C(=O)F,5.3
CN(C#N)/N=C(\O)F,16.3
C[NH+](C#N)/N=C(\[O-])F,29.6

---

isomer,energy
C[C@@H]1O[C@](C)(N)[C@@H]2S[C@H]12,0.0
C[C@@H]1O[C@](C)(N)C=C1S,3.9
CC(=N)[C@@H]1S[C@@H]1[C@H](C)O,12.5

---

isomer,energy
CCP(C)/C(C=S)=[NH+]/S[O-],0.0
CCP(C)/C(C=S)=N\SO,4.7
CCC(=S)/C(NSO)=P\C,6.3
CCP(C)C(=C=S)NSO,8.7

---

isomer,energy
CC(=O)C1(O)BCCC1,0.0
C=CCBC(O)C(C)=O,11.6
BC1(C(C)=O)CCCO1,15.2
BC(O)(CC=C)C(C)=O,27.1
BC(O)(CC=C)C(=C)O,38.7

---

isomer,energy
CC(=O)C(C)C#N,0.0
CC1=CCC(=N)O1,5.9
C/C(O)=C/C=C=N,31.8
CC(=O)C1CC1=N,36.0
C/C(O)=C1\CC1=N,51.8
C=C([O-])C1CC1=[NH2+],84.5

---

isomer,energy
C=C(C)CC#CC(C)Cl,0.0
C=C(C)[C@@H]1C=C1[C@@H](C)Cl,16.0
C=C(C)[C@@H]1C=C1[C@H](C)Cl,17.2